Computed reactions, easiest found (gas phase, electronic energies; reactants and products apart; closed-shell steps only)

reaction, barrier, reaction energy (kcal/mol)
CBC(=O)C(F)=C=S >> CBC1=C(F)C(=S)O1  19.8 ± 0.6  6.3 ± 0.6
CBC(=O)C(F)=C=S >> CB1OC1C(F)=C=S  41.8 ± 0.6  -19.4 ± 0.6
CBC(=O)C(F)=C=S >> O=C1BC[C@H]2S[C@@]12F  49.2 ± 0.6  -21.3 ± 0.6
N=C(N)CB(O)O >> NC(N)=CB(O)O  60.2 ± 0.5  5.1 ± 0.5
N=C(N)CB(O)O >> N.N#CCB(O)O  63.8 ± 0.5  12.5 ± 0.5
N=C(N)CB(O)O >> CB(O)O.N=C=N  102.3 ± 0.5  29.6 ± 0.5
N=C(N)CB(O)O >> CB(O)O.N#CN  109.7 ± 0.5  26.2 ± 0.5
CP/C=C(/O)F.[SiH3]C1C=CC1 >> CP[C@H](C(=O)F)[C@@H]1C[C@@H]([SiH3])C1  18.6 ± 0.8  -51.1 ± 0.8
CP/C=C(/O)F.[SiH3]C1C=CC1 >> CP[C@H](C(=O)F)[C@H]1CC[C@@H]1[SiH3]  18.9 ± 0.8  -50.0 ± 0.8
ClN1[C@H]2C[C@]21Cl.Oc1cs[nH]c1=S >> Cl.Oc1csnc1SC1CC(Cl)=N1  -5.6 ± 1.0  -67.2 ± 0.9